Easiest reactions found, calculated (electronic energies, gas phase; products apart; machine-learned potential, ±0.5 kcal/mol)

reaction, barrier, reaction energy (kcal/mol)
CC(N=O)C(=O)F>>C/C=C(/F)ON=O,36.8,28.2
CC(N=O)C(=O)F>>C=CC(=O)F.N=O,44.0,24.7
CC(N=O)C(=O)F>>C/C([NH+]=O)=C(\[O-])F,46.7,-13.5
CC(N=O)C(=O)F>>C/C(=N/O)C(=O)F,57.6,-14.5
CC(N=O)C(=O)F>>CC(=C=O)N=O.F,59.7,21.0
CC(N=O)C(=O)F>>C/C(N=O)=C(/O)F,66.2,7.5
CC(N=O)C(=O)F>>CC1=NOC1(O)F,70.2,5.2